Computed reactions, easiest found (gas phase, electronic energies; products apart; ±0.02 eV)

C=CSC(=C)C(=O)O
1. [O-]/C(O)=C1/CCC=[S+]1; barrier 1.80 eV   energy change 0.25 eV  (ring closure (ring of 5))
2. C=C1SC(C)OC1=O; barrier 2.28 eV   energy change -0.61 eV
3. C=CSC1=C(O)OC1; barrier 2.55 eV   energy change 1.60 eV  (ring closure (ring of 4))
4. C=C1SCCOC1=O; barrier 2.69 eV   energy change -0.31 eV
5. C#CC(=O)O.CC=S; barrier 2.70 eV   energy change 1.62 eV
6. C=C=C(O)OCC=S; barrier 2.75 eV   energy change 2.18 eV  ([3,3] sigmatropic shift)